Easiest reactions found, calculated (electronic energies, gas phase; products apart, ions in contact; closed-shell steps only; machine-learned potential)

Reactions of N=C(O)N=C=CC1CO1

| product | barrier (kcal/mol) | reaction energy (kcal/mol) |
|---|---|---|
| N#CCC1CO1.N=C=O | 29.6 ± 0.6 | -25.2 ± 0.6 |
| NC(=O)N=C=CC1CO1 | 36.1 ± 0.6 | -15.0 ± 0.6 |
| N#CCC1CO1.N#CO | 39.5 ± 0.6 | -0.5 ± 0.7 |
| N=C(O)/N=C/C=C\C=O | 42.8 ± 0.7 | -34.1 ± 0.6 |
| N=C(O)N=C=C=CCO | 59.9 ± 0.7 | 0.8 ± 0.6 |


Reactions of C/C(CN)=C(/F)Br

| product | barrier (kcal/mol) | reaction energy (kcal/mol) |
|---|---|---|
| C=C(C)C(N)(F)Br | 73.5 ± 0.5 | -11.7 ± 0.5 |
| C[C@@]1([C@@H](F)Br)CN1 | 81.1 ± 2.1 | 5.3 ± 0.5 |
| C/C(Br)=C(/F)CN | 95.7 ± 0.5 | -3.0 ± 0.5 |


Reactions of O=N[C@@]12CC[C@@H]1C(=O)OCO2

| product | barrier (kcal/mol) | reaction energy (kcal/mol) |
|---|---|---|
| O=COC(=O)C1CC/C1=N/O | 42.9 ± 0.8 | -17.4 ± 0.8 |
| O=CO[C@]1(N=O)CC[C@@H]1C=O | 67.2 ± 0.8 | 5.0 ± 0.8 |
| O=NC1=CCC1C(=O)OCO | 81.7 ± 0.8 | 10.1 ± 2.1 |


Reactions of CC[C@@H](N)NC[C@@H](C)CO

| product | barrier (kcal/mol) | reaction energy (kcal/mol) |
|---|---|---|
| C=O.CCCNC(N)CC | 92.8 ± 0.7 | 19.2 ± 0.7 |


Reactions of CCNCC(C)(C)F

| product | barrier (kcal/mol) | reaction energy (kcal/mol) |
|---|---|---|
| C=C(C)CNCC.F | 57.6 ± 0.6 | 17.8 ± 0.6 |
| CCNC=C(C)C.F | 60.3 ± 0.6 | 13.5 ± 0.6 |
| C=C.CC(C)(F)CN | 73.4 ± 0.6 | 19.7 ± 0.6 |
| C.C=NCC(C)(C)F | 85.8 ± 2.1 | 16.1 ± 0.6 |
| CC1(C)CCNC1.F | 88.3 ± 0.6 | 2.6 ± 0.6 |


Reactions of C=CCCO[N+](=O)OC(C)(C)C

| product | barrier (kcal/mol) | reaction energy (kcal/mol) |
|---|---|---|
| C=CCCON=O.C[O+]=C(C)C | 43.8 ± 0.8 | -27.9 ± 0.8 |